[R]C([O-])(C=C)C=C (ring closure (ring of 4)): computed barriers for 5 substituents R (gas phase, no zero-point energy; closed-shell steps only; lowest routes found; from a machine-learned potential)

R = 4-methylphenyl: C=CC([O-])(C=C)c1ccc(C)cc1 → C=CC1(c2ccc(C)cc2)[CH-]CO1

barrier, reaction energy (kcal/mol)
R = propynyl, 54.2 ± 0.4, 42.8 ± 0.4
R = amino, 55.1 ± 0.6, 39.6 ± 0.5
R = 4-methoxyphenyl, 55.1 ± 0.6, 41.8 ± 0.6
R = 4-methylphenyl, 55.7 ± 0.6, 42.3 ± 0.5
R = hydroxy, 57.3 ± 0.4, 45.5 ± 0.3